[1,3] hydrogen shift, calculated (gas phase, no zero-point energy; closed-shell steps only; from a machine-learned potential, ±0.6 kcal/mol)

(reaction energy; kcal/mol)
- CSC(=O)CC(=O)O → CSC(=O)C=C(O)O: 6.8
- CSC(=O)CC#N → CS/C(O)=C\C#N: 14.0
- CC/C(N)=C\ON → CCC(=N)CON: -3.0
- CC(=O)NCSC(=O)CS(C)=O → C=C(O)NCSC(=O)CS(C)=O: 25.5
- O=C(Cc1ccncc1)SCCO → OCCS/C(O)=C/c1ccncc1: 14.2